[R]C=C=C with vinyl alcohol (addition): computed barriers against R (electronic energies, gas phase; relative to separate molecules; lowest routes found; from a machine-learned potential, ±0.5 kcal/mol)

R = 2-oxopropyl: C=C=CCC(C)=O.C=CO → CC(=O)C/C=C\CCC=O

| R | barrier relative to R = H (kcal/mol) | reaction energy (kcal/mol) |
|---|---|---|
| fluoro | -6.9 | -49.3 |
| hydroxy | -5.4 | -47.1 |
| chloro | -5.2 | -46.7 |
| amino | -5.0 | -47.0 |
| 4-aminophenyl | -1.9 | -40.6 |
| fluoromethyl | -0.9 | -42.3 |
| allyl | -0.7 | -42.5 |
| 2-oxopropyl | -0.5 | -43.8 |
| H | 0.0 | -43.0 |
| trimethylsilyl | 1.8 | -38.3 |
(R = H: 31.2 kcal/mol)